Calculated reactions, lowest barriers found (gas phase, electronic energies; relative to separate molecules; products apart, ions in contact; closed-shell steps only; from a machine-learned potential)

C=CNF.N/C=C(\F)PF
* F.N=CCC(F)(C=N)PF, Ea = 18.5 ± 0.7 kcal/mol; reaction energy -55.4 ± 0.7 kcal/mol
* N[C@@H](C/C=N\F)[C@@H](F)PF, Ea = 28.5 ± 0.7 kcal/mol; reaction energy -30.2 ± 0.7 kcal/mol
* C[C@@H](NF)[C@H](N)/C(F)=P/F, Ea = 33.6 ± 0.7 kcal/mol; reaction energy -20.2 ± 0.7 kcal/mol
* NC(CCNF)/C(F)=P/F, Ea = 36.6 ± 0.7 kcal/mol; reaction energy -20.5 ± 0.7 kcal/mol
* NC(CCNF)/C(F)=P\F, Ea = 36.8 ± 0.7 kcal/mol; reaction energy -16.5 ± 0.7 kcal/mol
* NCC(F)(C/C=N\F)PF, Ea = 36.9 ± 0.7 kcal/mol; reaction energy -32.1 ± 0.7 kcal/mol
* C[C@@H](NF)[C@](F)(C=N)PF, Ea = 39.3 ± 0.7 kcal/mol; reaction energy -20.2 ± 0.7 kcal/mol

COC[O+](C)CC(=O)OC
* C=[O+]C.COCC(=O)OC, Ea = 16.1 ± 0.4 kcal/mol; reaction energy 12.9 ± 0.4 kcal/mol
* COC[O+](C)C[C]OCO, Ea = 126.3 ± 0.4 kcal/mol; reaction energy 67.4 ± 0.4 kcal/mol

C=CC(C)/C=C/C
* C=C[C@@H]1[C@H](C)[C@@H]1C, Ea = 56.1 ± 0.3 kcal/mol; reaction energy 6.7 ± 0.3 kcal/mol
* C[C@@H]1[C@@H]2C[C@@H](C)[C@H]12, Ea = 64.2 ± 2.0 kcal/mol; reaction energy 11.3 ± 0.3 kcal/mol
* C=CC1[C@@H](C)[C@@H]1C, Ea = 64.9 ± 0.3 kcal/mol; reaction energy 4.9 ± 0.3 kcal/mol
* C=C[C@@]1(C)C[C@@H]1C, Ea = 66.5 ± 0.3 kcal/mol; reaction energy 5.7 ± 0.3 kcal/mol
* C#CC.C/C=C/C, Ea = 69.1 ± 0.3 kcal/mol; reaction energy 32.9 ± 0.3 kcal/mol
* C#C.C/C=C\CC, Ea = 73.3 ± 0.3 kcal/mol; reaction energy 39.4 ± 0.3 kcal/mol
* C=C/C(C)=C/CC, Ea = 81.7 ± 0.3 kcal/mol; reaction energy -4.8 ± 0.3 kcal/mol
* C[C@@H]1C=C[C@@H](C)C1, Ea = 102.9 ± 0.5 kcal/mol; reaction energy -17.7 ± 0.3 kcal/mol
* CC1=CC(C)CC1, Ea = 103.5 ± 0.3 kcal/mol; reaction energy -20.3 ± 0.3 kcal/mol